Loss of hydrogen bromide, calculated (electronic energies, gas phase; closed-shell steps only; ±0.02 eV)

(barrier; eV)
C/C(=N\O)NC(C)Br | Br.C=CN/C(C)=N/O | 3.46
C/C(CBr)=C(/N)F | Br.C=C(C)C(=N)F | 0.56
CC(C(S)=C=CBr)N(C)O | Br.C#CC(=S)C(C)N(C)O | 1.48
CC(=O)CC(Br)NO | Br.CC(=O)C/C=N/O | 1.21
CC(F)CC(=N)Br | Br.CC(F)CC#N | 1.61
C/N=C(/N)Br | Br.CN=C=N | 1.07